[R]C#N with furan ([4+2] cycloaddition): calculated barriers for 10 substituents R (electronic energies, gas phase; relative to separate molecules; lowest routes found; ±3 kJ/mol)

R = aminomethyl: N#CCN.c1ccoc1 → NCC1=N[C@@H]2C=C[C@H]1O2

| R | barrier relative to R = H (kJ/mol) | reaction energy (kJ/mol) |
|---|---|---|
| fluoro | -49 | -22 |
| carboxy | -34 | 30 |
| difluoromethyl | -28 | 27 |
| methoxycarbonyl | -22 | 34 |
| mercapto | -18 | 39 |
| oxiranyl | -11 | 54 |
| H | 0 | 63 |
| propynyl | 4 | 63 |
| isopropyl | 5 | 65 |
| aminomethyl | 8 | 59 |
(R = H: 140 kJ/mol)